Calculated reaction path (electronic energies, gas phase; from a machine-learned potential, ±2 kJ/mol)

N=CC(=S)ONP → N=CC(=O)S[PH2]=N ([2,3] sigmatropic shift)

Reactant (Å):
N 2.06 0.90 0.99
C 1.76 0.73 -0.24
C 0.57 -0.06 -0.65
S 0.13 -0.15 -2.21
O -0.02 -0.61 0.41
N -1.17 -1.43 0.08
P -2.69 -0.61 0.15
H 2.90 1.47 1.07
H 2.32 1.14 -1.08
H -1.11 -2.15 0.79
H -2.44 0.34 1.17
H -2.44 0.29 -0.90

Transition state (Å), 88 kJ/mol above it:
N 2.19 0.63 1.20
C 1.68 0.84 0.05
C 0.67 -0.11 -0.51
S -0.07 0.28 -1.96
O 0.41 -1.17 0.16
N -1.34 -1.19 0.77
P -2.48 -0.43 -0.09
H 2.86 1.37 1.42
H 1.93 1.67 -0.60
H -1.36 -2.20 0.69
H -2.12 0.92 -0.08
H -2.49 -0.74 -1.47

Product (Å), at -166 kJ/mol:
N 3.05 0.11 0.26
C 2.01 0.77 -0.02
C 0.69 0.05 -0.09
S -0.64 1.14 -0.57
O 0.53 -1.11 0.16
N -2.63 -0.87 1.02
P -2.15 -0.37 -0.36
H 3.87 0.72 0.27
H 1.98 1.84 -0.24
H -1.98 -1.48 1.50
H -3.17 0.32 -1.00
H -1.66 -1.25 -1.34

Bond lengths, start to saddle to product (Å; atoms in order): O5–N6 1.44, 1.86, 3.28; S4–P7 3.70, 3.14, 2.15


CC(/C=C(\F)NN)=C\F → CC1=C[C@@](F)(NN)[C@@H]1F (ring closure (ring of 4))

Reactant (Å):
C -2.08 0.98 -1.27
C -0.66 0.88 -0.78
C 0.27 1.77 -1.14
F -0.06 2.82 -1.93
C -0.37 -0.27 0.08
C 0.69 -0.47 0.88
F 1.73 0.37 0.88
N 0.84 -1.46 1.83
N 1.98 -2.30 1.70
H -2.37 0.06 -1.78
H -2.75 1.12 -0.42
H -2.20 1.82 -1.95
H 1.31 1.77 -0.86
H -1.12 -1.04 0.11
H 0.01 -2.02 1.93
H 2.76 -1.83 2.13
H 2.20 -2.43 0.71

Transition state (Å), 163 kJ/mol above it:
C -2.28 1.31 -0.85
C -1.07 0.50 -0.54
C 0.16 0.55 -1.22
F 0.54 1.71 -1.83
C -0.85 -0.42 0.47
C 0.55 -0.40 0.70
F 1.13 0.70 1.23
N 1.25 -1.53 1.08
N 2.64 -1.47 1.31
H -2.93 0.78 -1.55
H -2.86 1.53 0.04
H -1.99 2.25 -1.32
H 0.58 -0.31 -1.72
H -1.53 -1.14 0.91
H 1.00 -2.35 0.55
H 2.78 -1.09 2.23
H 3.07 -0.83 0.65

Product (Å), at +19 kJ/mol:
C -2.25 0.96 -1.09
C -1.10 0.50 -0.27
C 0.38 0.51 -0.58
F 0.93 1.75 -0.74
C -0.95 -0.08 0.93
C 0.55 -0.14 0.84
F 1.22 0.71 1.69
N 1.14 -1.43 0.97
N 2.49 -1.51 0.52
H -2.28 0.43 -2.04
H -3.19 0.80 -0.57
H -2.14 2.02 -1.32
H 0.70 -0.11 -1.42
H -1.63 -0.44 1.69
H 0.59 -2.12 0.48
H 3.07 -1.19 1.28
H 2.65 -0.88 -0.26

Bond lengths, start to saddle to product (Å; atoms in order): C3–C6 3.05, 2.18, 1.57


CC(=N)/C(C)=C/P → C/C(N)=C(\C)C=P ([1,5] hydrogen shift)

Reactant (Å):
C -0.84 -0.18 2.18
C -0.09 -0.81 1.04
N 0.25 -2.04 1.14
C 0.20 0.04 -0.15
C 0.63 1.45 0.13
C 0.03 -0.48 -1.38
P 0.33 0.44 -2.93
H -0.24 0.61 2.63
H -1.06 -0.93 2.93
H -1.76 0.28 1.83
H 0.77 -2.32 0.31
H 0.90 1.98 -0.78
H 1.48 1.46 0.81
H -0.18 2.01 0.62
H -0.33 -1.50 -1.45
H 1.10 -0.55 -3.56
H -0.85 0.04 -3.59

Transition state (Å), 276 kJ/mol above it:
C -1.11 -0.03 1.75
C -0.31 -0.62 0.62
N -0.88 -1.66 -0.03
C 0.72 0.13 0.02
C 0.92 1.58 0.33
C 1.17 -0.43 -1.22
P -0.01 -0.04 -2.44
H -0.46 0.40 2.51
H -1.72 -0.80 2.20
H -1.77 0.76 1.39
H -0.18 -2.20 -0.54
H 1.29 2.10 -0.55
H 1.67 1.70 1.12
H 0.01 2.07 0.67
H 1.57 -1.44 -1.21
H 0.36 -0.99 -3.42
H -0.92 -1.01 -1.44

Product (Å), at -12 kJ/mol:
C -0.96 -0.04 1.87
C -0.46 -0.52 0.54
N -0.83 -1.84 0.29
C 0.30 0.21 -0.31
C 0.65 1.65 -0.06
C 0.84 -0.38 -1.51
P 1.73 0.47 -2.68
H -0.40 0.81 2.25
H -0.89 -0.84 2.60
H -2.01 0.26 1.80
H -0.91 -2.11 -0.68
H 0.39 2.26 -0.93
H 1.72 1.78 0.11
H 0.11 2.07 0.79
H 0.70 -1.45 -1.65
H 1.98 -0.65 -3.51
H -1.60 -2.17 0.84

Bond lengths, start to saddle to product (Å; atoms in order): P7–H17 1.41, 1.67, 5.52; N3–H17 5.28, 1.55, 1.01